Loss of methylamine, calculated (gas phase, electronic energies; products apart; closed-shell steps only; ±0.03 eV)

reaction energy, barrier in eV
- CNC(O)(S)CO → CN.O=C(S)CO: 0.29, 1.55
- CCC(C)(C)OC(NC)NP → CCC(C)(C)O/C=N/P.CN: 0.52, 2.10
- CC[C@@](C)(F)[C@H](N)NC → CCC(C)(F)C=N.CN: 0.78, 2.29
- C=C(F)SNOCN → C=C(F)SN=O.CN: 0.68, 2.51
- CCOCOCN → CCOC=O.CN: -0.37, 2.77
- CNC(/C=C/N)OS → CN.N=C/C=C\OS: 0.94, 3.03
- CCC(CC)(NC)C(C)(O)Cl → C/C=C(\CC)C(C)(O)Cl.CN: 0.58, 3.09
- CCC(CC)(NC)C(C)(O)Cl → C/C=C(/CC)C(C)(O)Cl.CN: 0.74, 3.45